Computed reactant, transition state and product (electronic energies, gas phase; ±0.4 kcal/mol)

COC1=C(C)[C@H](O)[C@H]1C → C/C=C(OC)/C(C)=C/O (ring opening)

Reactant (Å):
C 1.6 -1.7 1.3
O 1.7 -0.5 0.7
C 0.6 -0.1 0.0
C -0.7 -0.5 -0.3
C -1.5 -1.7 -0.0
C -1.0 0.8 -0.9
O -1.4 0.7 -2.3
C 0.4 1.3 -0.6
C 0.6 2.5 0.3
H 2.5 -1.9 1.8
H 0.7 -1.8 2.0
H 1.4 -2.5 0.5
H -2.0 -2.0 -1.0
H -0.9 -2.6 0.3
H -2.3 -1.5 0.7
H -1.8 1.4 -0.4
H -0.8 0.2 -2.7
H 1.0 1.4 -1.5
H 0.3 3.4 -0.3
H -0.0 2.4 1.2
H 1.6 2.6 0.6

Transition state (Å), 29.5 kcal/mol above it:
C 0.9 -1.3 1.9
O 1.3 -0.3 1.1
C 0.5 0.1 0.0
C -0.6 -0.6 -0.5
C -1.0 -2.0 -0.6
C -1.3 0.6 -1.0
O -2.0 0.5 -2.1
C 0.7 1.3 -0.6
C 1.2 2.5 0.2
H 1.5 -1.3 2.8
H -0.2 -1.1 2.2
H 0.9 -2.3 1.4
H -1.7 -2.1 -1.5
H -0.1 -2.6 -0.8
H -1.5 -2.4 0.3
H -1.7 1.3 -0.3
H -1.7 -0.2 -2.7
H 0.7 1.3 -1.6
H 0.9 3.4 -0.3
H 0.9 2.5 1.2
H 2.3 2.5 0.2

Product (Å), at -4.0 kcal/mol:
C 0.1 -0.6 2.1
O 1.0 -0.2 1.1
C 0.4 0.3 -0.0
C -0.6 -0.6 -0.7
C -0.2 -2.0 -0.9
C -1.8 -0.0 -1.1
O -2.7 -0.7 -1.8
C 0.8 1.5 -0.5
C 1.8 2.4 0.2
H 0.7 -1.0 2.9
H -0.5 0.2 2.4
H -0.6 -1.4 1.7
H 0.1 -2.2 -2.0
H 0.6 -2.3 -0.3
H -1.1 -2.7 -0.7
H -2.0 1.0 -0.9
H -2.4 -1.6 -1.9
H 0.4 1.8 -1.5
H 1.4 3.4 0.3
H 2.1 2.0 1.1
H 2.7 2.5 -0.4

Changing bonds at start, saddle and product (Å; atoms numbered as listed): C6–C8 1.56, 2.16, 3.04